Partners for C#CCC1CS1: lowest computed barriers found (gas phase, no zero-point energy; relative to the pair in contact; products in contact; ±2 kJ/mol)

| partner | products | barrier (kJ/mol) | reaction energy (kJ/mol) |
|---|---|---|---|
| methanethiolate | C#CCC([S-])CSC | 22 | -80 |
| cyanomethanide | C#C/C=C/C[S-].CC#N | 42 | -96 |
| borohydride | B.C#CCC(C)[S-] | 57 | -27 |
| chloride | C#CCC(Cl)C[S-] | 73 | 34 |
| bromide | C#CCC=C.[S-]Br | 125 | 108 |